Loss of methanethiol: 5 computed examples (electronic energies, gas phase; products apart; closed-shell steps only)

barrier, reaction energy in kJ/mol
CSOC1(C)[C@H](C)[C@H]1C → C=CC(C)C(C)=O.CS: 175 ± 9, -49 ± 3
CSC1(C)CCON1 → C=C1CCON1.CS: 214 ± 2, +100 ± 2
CSCC#CCC=S → C=C=C=CC=S.CS: 230 ± 2, +102 ± 2
CC[C@](O)([SiH3])C(=O)[C@H](C)SC → C=CC(=O)C(O)([SiH3])CC.CS: 315 ± 9, +101 ± 3
CC(C)CNC(C)CS → C/C=N\CC(C)C.CS: 437 ± 3, +82 ± 3